[1,6] hydrogen shift: 4 computed examples (gas phase, no zero-point energy; closed-shell steps only; from a machine-learned potential)

barrier, reaction energy in kcal/mol
- C=C(Cl)N(C#CC)C#CC → C=C=[C-]/[N+](C#CC)=C(\C)Cl: 58.8 ± 0.8, 36.4 ± 0.7
- C=C(N)/C(Br)=C(/N)SC → C=[S+][C-](N)/C(Br)=C(\C)N: 37.9 ± 0.7, 27.4 ± 0.7
- C=C(P)C(N)/C(C=S)=N/OC → C=C([PH-])C(N)/C(C=[SH+])=N/OC: 36.2 ± 2.1, 28.4 ± 2.1
- C=NCCC#CO → C=[NH+]CCC#C[O-]: 25.6 ± 0.6, 22.3 ± 0.5